Hydrogen shift: 12 computed examples (electronic energies, gas phase; closed-shell steps only; ±0.6 kcal/mol)

(barrier, reaction energy; kcal/mol)
C1=C2CNCN2CC1 | [CH-]1CCC2=[N+]1CNC2 | 62.5 | +32.6
CO[C@@H]1C(=O)CS[C@H]1C | COC1=C([O-])C[SH+]C1C | 62.9 | +60.6
C=C=CC1=C(Cl)N(CC)CO1 | C=C=CC1OC=[N+](CC)[C-]1Cl | 63.5 | +30.3
CC12CC=C1COCN2 | CC12C=C[C-]1COC[NH2+]2 | 64.4 | +56.7
OC[C@@H](F)CB[C@]12CN[C@H]1C2 | OC[C@@H](F)CB[C@@]12[CH-][C@@H]1[NH2+]C2 | 67.9 | +56.6
C/C=C1/CCNC1 | C/C=C1/[CH-]C[NH2+]C1 | 69.2 | +59.0
CC1(O)NCCCN1C(N)=O | CC1(O)[NH2+]C[CH-]CN1C(N)=O | 71.7 | +68.3
CC1NC(=O)C/C1=C\Cl | CC1[NH2+]C([O-])=C/C1=C\Cl | 76.4 | +30.6
FCP1C[SiH2]CO1 | FCP1C[SiH-]C[OH+]1 | 79.0 | +65.8
CC(=O)OOCc1ccc(N)cc1 | CC(=O)OOCC1=CCC(=N)C=C1 | 80.5 | +27.0
C=C=C1CO[SiH2]C(F)N1 | C=[C-]C1=CO[SiH2]C(F)[NH2+]1 | 81.2 | +61.1
CCN1CC(=S)NCC1(C)F | CCN1C=C([S-])[NH2+]CC1(C)F | 81.3 | +31.1